Easiest reactions found, calculated (gas phase, no zero-point energy; products apart; machine-learned potential)

Reactant: CCS/C(Cl)=C1/CN1
Product: C=C.S=C(Cl)C1CN1
Reaction energy: 9.6 ± 0.6 kcal/mol
Barrier: 44.0 ± 0.6 kcal/mol

Reactant: CCS/C(Cl)=C1/CN1
Product: CCSC(Cl)=C=NC
Reaction energy: -11.2 ± 0.6 kcal/mol
Barrier: 54.8 ± 0.6 kcal/mol

Reactant: CCS/C(Cl)=C1/CN1
Product: CC.S=C(Cl)C1=NC1
Reaction energy: 16.7 ± 0.6 kcal/mol
Barrier: 59.8 ± 2.1 kcal/mol

Reactant: CCS/C(Cl)=C1/CN1
Product: CCS[C@@]1(Cl)[C@@H]2CN21
Reaction energy: 6.3 ± 0.6 kcal/mol
Barrier: 66.4 ± 0.6 kcal/mol